Calculated barriers (gas phase, electronic energies; machine-learned potential, ±0.7 kcal/mol)

product, barrier (kcal/mol)

# C/C=C1\SC1=C=COC
C#CC1S/C1=C\C.C=O	53.2
CCC1=C(C#COC)S1	65.9
C=CC(S)=C=C=COC	68.0
C#CC1=C(C(C)OC)S1	80.1